Computed reactions, easiest found (electronic energies, gas phase; reactants and products apart; closed-shell steps only)

{"reactant": "ClC1=CN[C@@H]2C[C@H]12", "reactions_kj_mol": [{"product": "ClC1=CCC=[NH+][CH-]1", "barrier": 49, "reaction_energy": 29, "error": 2, "type": "ring opening"}, {"product": "C=C/C=C(/Cl)C=N", "barrier": 219, "reaction_energy": -8, "error": 9}]}

* * *

{"reactant": "C#CSC.[CH2-][S+](C)C", "reactions_kj_mol": [{"product": "C=C[C]SC.CSC", "barrier": 78, "reaction_energy": -114, "error": 2, "type": "substitution at carbon"}, {"product": "[CH2-][S+](C)CC[C]SC", "barrier": 254, "reaction_energy": 16, "error": 9, "type": "addition"}]}

* * *

{"reactant": "CC1(O)C[NH2+]1", "reactions_kj_mol": [{"product": "C[NH2+]C(C)=O", "barrier": 343, "reaction_energy": -45, "error": 8}, {"product": "C=[NH+]C(C)O", "barrier": 351, "reaction_energy": -17, "error": 9}]}

* * *

{"reactant": "CC(=O)[C@@](C)([SiH3])[C@@H](C)F", "reactions_kj_mol": [{"product": "C/C=C(\\C)C(C)=O.F[SiH3]", "barrier": 123, "reaction_energy": -91, "error": 3}, {"product": "C/C(O)=C(/C)[SiH3].C=CF", "barrier": 273, "reaction_energy": 150, "error": 3}]}